Loss of hydrogen fluoride, calculated barrier (electronic energies, gas phase; closed-shell steps only)

barrier in kcal/mol
CC[C@]1(F)C[C@@H]1NC → CCC1=C(NC)C1.F: 77.7 ± 0.6
C=C=C(C)C(C)(C)F → C=C=C(C)C(=C)C.F: 55.2 ± 0.6
C/C(O)=[O+]/CF → C=[O+]C(C)=O.F: 28.1 ± 0.4
BCC(F)(CN)C(=O)F → BCC1(F)CNC1=O.F: 39.9 ± 0.6
FC1CCC1 → C1=CCC1.F: 65.6 ± 0.4
CC([SiH3])C(C)(C)F → CC(C)=C(C)[SiH3].F: 55.7 ± 0.5
C#C[C@H]1CC[C@H]1F → C#CC1C=CC1.F: 67.6 ± 0.5
FC(F)(F)C1CCC1 → F.FC1(F)[C@H]2CC[C@H]21: 98.8 ± 0.6
CCN(OC)C(=O)CCF → C=CC(=O)N(CC)OC.F: 59.5 ± 0.7
CC1=C(F)C(F)(S)N(CF)N1 → Cc1[nH]n(CF)c(=S)c1F.F: 22.1 ± 0.8
O[C@H]1CC[C@@H]1CF → C=C1CCC1O.F: 65.1 ± 0.5
O=C(O)[C@H]1CC[C@@H]1C(F)F → F.O=C(O)C1CC/C1=C/F: 73.2 ± 0.7
CC1=C(O)CC1F → CC1=C(O)C=C1.F: 63.8 ± 0.5
N/C(F)=C1/C=CCCC1 → F.N=C=C1C=CCCC1: 56.5 ± 0.6
C[C@](F)([SiH3])[C@@](C)(N)CO → CC(=[SiH2])C(C)(N)CO.F: 69.9 ± 0.6